Loss of hydrogen sulfide: 6 computed examples (gas phase, no zero-point energy; products apart; closed-shell steps only)

barrier, reaction energy in kcal/mol
CC(F)(S)SCCBr → C=C(F)SCCBr.S: 64.6 ± 0.6, +22.2 ± 0.6
CONC(O)S → CO/N=C\O.S: 38.5 ± 0.4, +1.2 ± 0.4
CONC(O)S → CONC=O.S: 33.5 ± 0.4, +2.2 ± 0.4
CCPCC(O)(O)S → CCPC=C(O)O.S: 46.5 ± 0.6, +14.8 ± 0.6
N[C@H]1O[C@@]1(N)S → N=CC(N)=O.S: 16.2 ± 0.4, -16.8 ± 0.4
C/C(=C/ON)C(C)S → C=C/C(C)=C\ON.S: 61.3 ± 2.1, +18.2 ± 0.6